Computed reactions and their energies (gas phase, no zero-point energy; reactants and products apart; ±0.6 kcal/mol)

**CN(C)C1CC1=C=O**
  CN(C)CC=C=C=O   ΔE -1 kcal/mol
  C=[N+](C)C1C/C1=C\[O-]   ΔE +37 kcal/mol
  CN(C)C(=O)C1=CC1   ΔE -4 kcal/mol
  C=C(C=C=O)N(C)C   ΔE -21 kcal/mol


**CN1[C@](N)(O)[C@@]1(C)C=O**
  C/C(=C/O)N(C)C(=N)O   ΔE -19 kcal/mol
  CC(C=O)N(C)C(N)=O   ΔE -38 kcal/mol
  CC(=C\[O-])/[N+](C)=C(\N)O   ΔE +8 kcal/mol
  CNC(C)(C=O)C(N)=O   ΔE -33 kcal/mol
  CN1C(=O)C1(C)C=O.N   ΔE +13 kcal/mol
  CNC(C)(C=O)C(=N)O   ΔE -19 kcal/mol
  CN1[C@@]2(O)N[C@H](O)[C@@]12C   ΔE +18 kcal/mol


**CSC(=O)CN.FB(F)F**
  CSC(F)(CN)OB(F)F   ΔE +8 kcal/mol
  CSC(=O)C(N)B(F)F.F   ΔE +33 kcal/mol


**CC(=O)OOCP(C)C**
  CC(=O)OP1(C)(C)CO1   ΔE -65 kcal/mol
  CC(=O)O.CP(C)C=O   ΔE -53 kcal/mol
  CC(=O)OCOP(C)C   ΔE -72 kcal/mol